Lowest calculated barriers found (gas phase, no zero-point energy; relative to separate molecules; products apart, ions in contact; closed-shell steps only; from a machine-learned potential)

Start: C=C(OCF)SCS/C=N\C
1. C/N=C\SCCC(=S)OCF; barrier 49.1 ± 0.8 kcal/mol   reaction energy -15.6 ± 0.8 kcal/mol
2. C/N=C\CC(=S)OCF.C=S; barrier 55.4 ± 0.8 kcal/mol   reaction energy +16.9 ± 0.8 kcal/mol
3. C=C(OCF)SC.C=NC=S; barrier 66.5 ± 0.8 kcal/mol   reaction energy +20.9 ± 0.8 kcal/mol
4. C/N=C\SC[S-].C=C=[O+]CF; barrier 85.4 ± 2.1 kcal/mol   reaction energy +85.0 ± 2.1 kcal/mol


Start: C[C@@]12C[C@@H]1[C@H]2CBr
1. C=C(C)/C=C/CBr; barrier 60.4 ± 2.1 kcal/mol   reaction energy -28.0 ± 0.5 kcal/mol
2. CC1=C(CBr)CC1; barrier 61.0 ± 0.5 kcal/mol   reaction energy -20.2 ± 0.5 kcal/mol


Start: CCC1C=NCN1
1. C1=CNCN1.C=C; barrier 67.1 ± 0.5 kcal/mol   reaction energy +37.1 ± 0.5 kcal/mol
2. C/C=C/C=N\CN; barrier 71.8 ± 0.5 kcal/mol   reaction energy +11.9 ± 0.5 kcal/mol
3. [C-]#[N+]CNCCC; barrier 72.9 ± 0.5 kcal/mol   reaction energy +20.1 ± 0.5 kcal/mol
4. C=NCC(=N)CC; barrier 78.0 ± 0.5 kcal/mol   reaction energy +10.1 ± 0.5 kcal/mol
5. C=NC/N=C/CC; barrier 84.4 ± 2.1 kcal/mol   reaction energy +16.8 ± 0.5 kcal/mol
6. C=NC/N=C\CC; barrier 85.0 ± 2.1 kcal/mol   reaction energy +19.8 ± 0.5 kcal/mol
7. C=NC(C=N)CC; barrier 93.9 ± 0.5 kcal/mol   reaction energy +13.0 ± 0.5 kcal/mol
8. C1N[C@H]2CC[C@H]2N1; barrier 99.0 ± 0.5 kcal/mol   reaction energy +12.9 ± 0.5 kcal/mol


Start: C[C@@H](S)C[C@@H](C)Cl
1. C=CCC(C)S.Cl; barrier 59.8 ± 0.5 kcal/mol   reaction energy +21.9 ± 0.5 kcal/mol
2. C=CCC(C)Cl.S; barrier 69.3 ± 0.5 kcal/mol   reaction energy +23.2 ± 0.5 kcal/mol
3. C/C=C\C(C)Cl.S; barrier 72.3 ± 0.6 kcal/mol   reaction energy +22.9 ± 0.5 kcal/mol
4. CC(S)CCCCl; barrier 77.7 ± 0.5 kcal/mol   reaction energy +3.0 ± 0.5 kcal/mol
5. C[C@@H](Cl)[C@@H](C)CS; barrier 94.1 ± 0.6 kcal/mol   reaction energy +2.2 ± 0.5 kcal/mol


Start: C/C(Br)=C(/S)C(=O)CN
1. C/C(Br)=C1/SC1(O)CN; barrier 32.0 ± 0.6 kcal/mol   reaction energy +10.1 ± 0.6 kcal/mol
2. C=C(Br)/C(S)=C(\O)CN; barrier 32.4 ± 0.6 kcal/mol   reaction energy +7.8 ± 0.6 kcal/mol
3. CC1(Br)S/C1=C(\O)CN; barrier 40.4 ± 2.1 kcal/mol   reaction energy +13.9 ± 0.6 kcal/mol
4. C[C@@]1(Br)C(=S)[C@@]1(O)CN; barrier 42.1 ± 0.6 kcal/mol   reaction energy +29.6 ± 0.6 kcal/mol
5. C=N.CC(Br)C(S)=C=O; barrier 62.6 ± 0.6 kcal/mol   reaction energy +25.7 ± 0.7 kcal/mol
6. C/C(Br)=C(S)\C(O)=C/N; barrier 64.2 ± 0.6 kcal/mol   reaction energy +7.5 ± 0.6 kcal/mol


Start: C[C@@H]1O[C@@H]1SC#CC(=O)O
1. CC(C=O)C(=C=S)C(=O)O; barrier 37.3 ± 0.8 kcal/mol   reaction energy -42.3 ± 0.7 kcal/mol
2. CC(C=O)SC#CC(=O)O; barrier 46.5 ± 0.7 kcal/mol   reaction energy -21.1 ± 0.7 kcal/mol
3. CCC(=O)SC#CC(=O)O; barrier 58.6 ± 2.1 kcal/mol   reaction energy -30.4 ± 0.7 kcal/mol
4. C#CS[C@H]1O[C@H]1C.O=C=O; barrier 59.8 ± 0.7 kcal/mol   reaction energy -6.5 ± 0.7 kcal/mol
5. O=C(O)[C@H]1[C]S[C@H]2O[C@H]2C1; barrier 60.7 ± 0.7 kcal/mol   reaction energy +10.0 ± 0.7 kcal/mol
6. C=CC(O)SC#CC(=O)O; barrier 61.3 ± 0.7 kcal/mol   reaction energy -10.0 ± 0.7 kcal/mol
7. C[C@@H]1O[C@]12SC2=C=C(O)O; barrier 74.7 ± 0.7 kcal/mol   reaction energy +30.0 ± 0.7 kcal/mol


Start: C[C@@]1(CN)OS[C@H](O)O1
1. CC(O)(CN)OSC=O; barrier 27.7 ± 0.7 kcal/mol   reaction energy -4.2 ± 0.6 kcal/mol


Start: C=NC#CC(=O)F
1. C=NC(F)=C=C=O; barrier 44.6 ± 0.5 kcal/mol   reaction energy +4.4 ± 0.5 kcal/mol
2. FC1=C=C=NCO1; barrier 55.8 ± 0.5 kcal/mol   reaction energy +47.0 ± 0.5 kcal/mol
3. OC(F)=C=C1C=N1; barrier 79.3 ± 0.5 kcal/mol   reaction energy +44.9 ± 0.5 kcal/mol


Start: CC=C=CN1NO1
1. CC=C=C/N=[NH+]\[O-]; barrier 15.6 ± 2.1 kcal/mol   reaction energy -50.5 ± 0.5 kcal/mol
2. CC=C=C/N=[NH+]/[O-]; barrier 23.8 ± 2.1 kcal/mol   reaction energy -44.9 ± 0.5 kcal/mol


Start: C/N=C(\F)C1=NSSC1C
1. C/C=C(N=S=S)/C(F)=N/C; barrier 36.2 ± 0.7 kcal/mol   reaction energy +20.9 ± 0.7 kcal/mol
2. C/N=C(\F)C1=C(C)S[SH+][N-]1; barrier 54.9 ± 0.7 kcal/mol   reaction energy +40.3 ± 0.7 kcal/mol
3. C/N=C(F)/C(N=S)=C(\C)S; barrier 71.7 ± 0.7 kcal/mol   reaction energy +39.0 ± 2.1 kcal/mol
4. C/N=C(\F)C(C)(C=S)N=S; barrier 73.2 ± 0.7 kcal/mol   reaction energy +47.5 ± 2.1 kcal/mol


Start: CPC(O)C=N.OC(F)=C1CC1
1. CPC(O)CNC1(C(=O)F)CC1; barrier 36.9 ± 0.8 kcal/mol   reaction energy -49.7 ± 0.8 kcal/mol
2. CP/C(O)=C/NC1(C(O)F)CC1; barrier 43.3 ± 0.9 kcal/mol   reaction energy -36.8 ± 0.8 kcal/mol
3. CP[C@@H](C=N)OC1([C@@H](O)F)CC1; barrier 65.4 ± 0.8 kcal/mol   reaction energy -26.6 ± 0.8 kcal/mol


Start: CC(C=S)(CCl)ON=O
1. C/C(=C\SON=O)CCl; barrier 46.0 ± 0.6 kcal/mol   reaction energy +7.1 ± 0.6 kcal/mol
2. C#[S+].CC(=O)CCl.[N-]=O; barrier 48.8 ± 2.1 kcal/mol   reaction energy +38.7 ± 2.1 kcal/mol
3. C=C(C=S)CCl.O=NO; barrier 53.4 ± 0.7 kcal/mol   reaction energy +11.7 ± 0.6 kcal/mol
4. CN=O.O=C(C=S)CCl; barrier 57.4 ± 0.7 kcal/mol   reaction energy +10.8 ± 0.6 kcal/mol
5. CC(=C=S)CCl.O=NO; barrier 64.2 ± 0.7 kcal/mol   reaction energy +15.0 ± 0.6 kcal/mol